Loss of bromide, calculated (gas phase, electronic energies; relative to separate molecules; machine-learned potential)

(barrier; kJ/mol)
C[C@@H]1[C@@H](Br)O[C@H]1N(C)C → CC(C=O)C=[N+](C)C.[Br-]: 53 ± 3
C=C=C(N(C)Br)N(C)CCl → C#C/C(NC)=[N+](/C)CCl.[Br-]: 149 ± 9
CC1(C)NC[C@H]1[C@](C)(Cl)Br → CC(C)=[NH+]C/C=C(/C)Cl.[Br-]: 195 ± 3
CCCOBr.CO/C(N)=C/N → CC1CO1.COC(=[NH2+])CN.[Br-]: 226 ± 3